Substituent effects on [R]C=CC=C with methanethiol (addition), calculated (electronic energies, gas phase; relative to separate molecules; lowest routes found; ±0.6 kcal/mol)

R = cyclobutyl: C=C/C=C/C1CCC1.CS → C/C=C\C(SC)C1CCC1

| R | barrier (kcal/mol) | reaction energy (kcal/mol) |
|---|---|---|
| H | 32 | -20 |
| cyclobutyl | 32 | -19 |
| hydroxymethyl | 33 | -22 |
| difluoromethyl | 35 | -20 |
| 4-cyanophenyl | 33 | -17 |